Addition: 15 computed examples (electronic energies, gas phase; relative to separate molecules; closed-shell steps only; from a machine-learned potential)

reaction energy, barrier in eV
- C=CO.COCC[Si](C)(C)Cl → COCC(CCO)[Si](C)(C)Cl: -0.86 ± 0.03, 3.88 ± 0.04
- C=CCSC=S.CN(S)C#CN → CN(S)C(=C=N)CCCSC=S: -1.77 ± 0.04, 0.98 ± 0.04
- Br.C[Si](C)(Cl)CCC#N → C[Si](C)(Cl)CCC(=N)Br: -0.24 ± 0.03, 1.17 ± 0.03
- C=CONCF.C=NC1=C(C)C1 → C=CON[C@H](F)[C@@]1(C)C/C1=N/C: -1.64 ± 0.04, 2.66 ± 0.09
- C[Si](C)(Cl)Cc1cccs1.O → C[Si](C)(Cl)CC1=CCC(O)S1: +0.19 ± 0.03, 2.86 ± 0.03
- C[SiH2]N1CN1.Nc1cocn1 → C[Si@H]([C@@H]1OCN=C1N)N1CN1: -0.86 ± 0.03, 1.37 ± 0.03
- C#CC(O)(O)S.ClC1=CCNN1 → OC(O)(S)/C=C/[NH+]1CC=C(Cl)[N-]1: -0.61 ± 0.04, 0.81 ± 0.04
- C=CO.C[Si](C)(Cl)CC#N → C[Si](C)(Cl)CC(=N)CC=O: -0.56 ± 0.03, 1.06 ± 0.03
- C=C=C(S)OC.CCC(O)C=O → C=C[C@](S)(OC)O[C@@H](C=O)CC: -1.25 ± 0.04, 1.58 ± 0.04
- C#N.CC(=O)NC[Si](C)(C)Cl → C=C(NC[Si](C)(C)Cl)OC=N: +0.90 ± 0.03, 2.11 ± 0.03
- C=COC.C[Si](C)(Cl)CBr → COCCC(Br)[Si](C)(C)Cl: -0.85 ± 0.03, 3.79 ± 0.03
- C[Si](C)(Cl)Cc1cccs1.O=CO → C[Si](C)(Cl)C[C@H]1SC=C[C@@H]1OC=O: +0.27 ± 0.04, 1.79 ± 0.04
- CS.C[Si](C)(Cl)CC(=O)O → CSC(O)(O)C[Si](C)(C)Cl: +0.23 ± 0.03, 1.77 ± 0.03
- C=CN(C)C.COC[Si](C)(C)Cl → COC[Si@](C)(Cl)C[C@H](C)N(C)C: -0.71 ± 0.04, 2.52 ± 0.04
- BC.C#CC[Si](C)(C)Cl → C=C(BC)C[Si](C)(C)Cl: -2.09 ± 0.03, 0.01 ± 0.03